Isomers, calculated energies in kJ/mol (electronic energies, gas phase; best shapes found; machine-learned potential)

CC1=C[C@@H](C)[C@@](C)(N)S1 < C=C1C[C@@H](C)[C@@](C)(N)S1 < C=C(N)C(C)CC(C)=S < C=C(C)SC/C(N)=C/C < C=C(S)CC(C)C(=C)N
0, 10 ± 3, 71 ± 3, 82 ± 3, 89 ± 3

---

OC1=CN2BCCC1C2 < O[C@@H]1[C@H]2CCB3[C@@H]1N3C2 < B1CC[C@@H]2CN1[C@@H]1O[C@H]21 < O=CC1=[N+]2CCCC[BH-]12 < OC1C2=[N+]3CC1CC[BH-]23 < C1CC2C[NH+]3[BH-]1C31OC21
0, 34 ± 3, 47 ± 3, 102 ± 3, 118 ± 3, 161 ± 3

---

Cl[C@@]12C=NC[Si@@H]1S2 < S=C(Cl)[SiH]1C=NC1 < [C-]#[N+]C[SiH2]C(=S)Cl < S/C(Cl)=[Si]1/C=NC1
0, 104 ± 2, 106 ± 2, 191 ± 2

---

O=C1CC=CO1 < O=C/C=C\C=O < O=C=C/C=C\O < C1=C[C@@H]2O[C@@H]2O1 < O=C=CC1CO1 < O=CC1C=CO1
0, 93 ± 1, 111 ± 1, 160 ± 1, 183 ± 1, 200 ± 1

---

O=C/C=C\c1ccco1 < O=C1CC=C2OC=CC12 < C1=COC2C=COC2=C1 < O=C=C/C=C1\CC=CO1 < C1=C[C@@H]2C(=C[C@H]3O[C@@H]23)O1
0, 32 ± 2, 70 ± 2, 74 ± 2, 158 ± 2

---

C=C(Br)C(C)(F)SC < CSC/C(Br)=C(\C)F < CSC/C(C)=C(/F)Br
0, 5 ± 2, 12 ± 2